Easiest reactions found, calculated (gas phase, no zero-point energy; reactants and products apart; closed-shell steps only; from a machine-learned potential)

Reactant: C=C/C(C)=N\OC(C)Cl
Product: C=CC(C)N=O.C=CCl
Reaction energy: 1.90 ± 0.03 eV
Barrier: 3.20 ± 0.03 eV

Reactant: C=C/C(C)=N\OC(C)Cl
Product: CC1=CCCC(Cl)ON1
Reaction energy: -0.12 ± 0.03 eV
Barrier: 3.70 ± 0.03 eV

Reactant: C=C/C(C)=N\OC(C)Cl
Product: C=C=C(C)N=O.CCCl
Reaction energy: 2.06 ± 0.03 eV
Barrier: 3.85 ± 0.09 eV

Reactant: C=NC1=C(O[C@@H](C)Cl)[C@@H]1CC
Product: C=N/C([C]OC(C)Cl)=C/CC
Reaction energy: 0.68 ± 0.03 eV
Barrier: 1.20 ± 0.03 eV

Reactant: C=NC1=C(O[C@@H](C)Cl)[C@@H]1CC
Product: C=COC1=C(N=C)C1CC.Cl
Reaction energy: 0.99 ± 0.03 eV
Barrier: 1.97 ± 0.03 eV

Reactant: C=C(N)C=C=N.O=c1[nH]c(F)ns1
Product: N=C=CC(=N)CC1(O)NC(F)=NS1
Reaction energy: -0.15 ± 0.04 eV
Barrier: 1.04 ± 0.04 eV

Reactant: C=C(N)C=C=N.O=c1[nH]c(F)ns1
Product: C=C(N)[C@@H](C#N)N1SC(=O)N[C@H]1F
Reaction energy: -0.97 ± 0.04 eV
Barrier: 1.60 ± 0.04 eV

Reactant: C=C(N)C=C=N.O=c1[nH]c(F)ns1
Product: C=C(N)C=C=NC1(O)NC(F)=NS1
Reaction energy: 0.37 ± 0.04 eV
Barrier: 1.66 ± 0.04 eV

Reactant: NOC1=CCC1=O
Product: C=CC(=C=O)ON
Reaction energy: 0.43 ± 0.02 eV
Barrier: 1.41 ± 0.02 eV

Reactant: NOC1=CCC1=O
Product: O=C1CCC12NO2
Reaction energy: 0.13 ± 0.02 eV
Barrier: 3.73 ± 0.02 eV

Reactant: CC1=CNC(O)O1
Product: C/C(=C/N)OC=O
Reaction energy: -0.18 ± 0.02 eV
Barrier: 1.60 ± 0.02 eV

Reactant: CC1=CNC(O)O1
Product: Cc1cnco1.O
Reaction energy: -0.25 ± 0.02 eV
Barrier: 1.86 ± 0.02 eV

Reactant: CC1=CNC(O)O1
Product: C/C(O)=C/NC=O
Reaction energy: -0.57 ± 0.02 eV
Barrier: 1.99 ± 0.02 eV

Reactant: CC1=CNC(O)O1
Product: CC(=O)CNC=O
Reaction energy: -0.87 ± 0.02 eV
Barrier: 2.01 ± 0.02 eV

Reactant: CC1=CNC(O)O1
Product: CC(C=N)OC=O
Reaction energy: -0.22 ± 0.02 eV
Barrier: 2.19 ± 0.02 eV

Reactant: CC1=CNC(O)O1
Product: CC(=O)C/N=C\O
Reaction energy: -0.25 ± 0.02 eV
Barrier: 2.97 ± 0.02 eV

Reactant: CC1=CNC(O)O1
Product: CC(=O)C/N=C/O
Reaction energy: -0.25 ± 0.02 eV
Barrier: 3.08 ± 0.02 eV

Reactant: CN(C)[SiH](C)CN
Product: C[NH+](C)[Si-](C)CN
Reaction energy: 1.38 ± 0.02 eV
Barrier: 2.63 ± 0.02 eV

Reactant: CN(C)[SiH](C)CN
Product: CN(C)[Si-](C)C[NH3+]
Reaction energy: 2.54 ± 0.02 eV
Barrier: 2.68 ± 0.02 eV

Reactant: CN(C)[SiH](C)CN
Product: CN(C)[Si]1(C)CN1.[H][H]
Reaction energy: 1.30 ± 0.02 eV
Barrier: 3.19 ± 0.02 eV

Reactant: CN(C)[SiH](C)CN
Product: CN(C)[Si](C)(C)N
Reaction energy: -1.65 ± 0.02 eV
Barrier: 3.28 ± 0.02 eV

Reactant: CN(C)[SiH](C)CN
Product: C.CN(C)[SiH]1CN1
Reaction energy: 1.08 ± 0.02 eV
Barrier: 3.32 ± 0.02 eV

Reactant: CN(C)[SiH](C)CN
Product: CNC[SiH](C)NC
Reaction energy: -0.01 ± 0.02 eV
Barrier: 4.25 ± 0.02 eV

Reactant: CN(C)[SiH](C)CN
Product: CN[Si](C)(C)CN
Reaction energy: -0.76 ± 0.02 eV
Barrier: 4.82 ± 0.09 eV